Computed reactions, easiest found (gas phase, electronic energies; products apart; closed-shell steps only)

From CC1SCNC(=O)C1=O

| product | reaction energy (kcal/mol) | barrier (kcal/mol) |
|---|---|---|
| CC1SCN=C(O)C1=O | 5.6 ± 0.6 | 42.6 ± 0.6 |
| C/C=C(\O)C(=O)NC=S | 2.0 ± 0.6 | 63.7 ± 0.7 |
| C=NC(=O)C(=O)C(C)S | 21.2 ± 0.6 | 65.0 ± 0.6 |
| C=CSCNC(O)=C=O | 53.9 ± 0.6 | 77.3 ± 0.6 |

From NC[C@H]1C[C@@H]1/C=C\c1cccs1

| product | reaction energy (kcal/mol) | barrier (kcal/mol) |
|---|---|---|
| NCC1C/C1=C/C=C1\CC=CS1 | 27.1 ± 0.8 | 53.5 ± 0.9 |

From CO[C@H]1C[C@@H]1/C=C/C#N

| product | reaction energy (kcal/mol) | barrier (kcal/mol) |
|---|---|---|
| CO/C=C/C/C=C/C#N | -10.0 ± 0.6 | 57.6 ± 2.1 |
| CO/C(C)=C/C=C/C#N | -15.7 ± 0.6 | 61.5 ± 2.1 |
| CC(/C=C/C#N)CC=O | -27.1 ± 0.6 | 62.8 ± 2.1 |
| CO.N#C/C=C/C1=CC1 | 37.1 ± 0.6 | 73.7 ± 0.6 |
| CO[C@H]1[C@@H]2[C@@H](C=C=N)[C@H]12 | 46.5 ± 0.6 | 99.9 ± 0.6 |